Computed reactions and barriers (gas phase, no zero-point energy; products apart; closed-shell steps only; machine-learned potential)

COC(COC(F)(F)F)(OC)C([NH2:1])=[O:2]>>COC(COC(F)(F)F)(OC)C(=[NH:1])[OH:2]
broken N1-H3; formed O2-H3
ΔE = +18.4 ± 1.0 kcal/mol, barrier 53.1 ± 1.0 kcal/mol

* * *

CO[C:1](CC1CO1)(c1ccc(F)c[cH:4]1)[O:2][CH3:3]>>CO/[C:1](CC1CO1)=C1/C=CC(F)=C[CH2:4]1.[O:2]=[CH2:3]
broken C1-O2, C3-H5; formed C4-H5
ΔE = +46.0 ± 1.1 kcal/mol, barrier 69.6 ± 1.1 kcal/mol

CO[C:1](CC1CO1)(c1ccc(F)cc1)[O:2][CH3:3]>>CO[C@@H:1](C[C@@H]1CO1)c1ccc(F)cc1.[O:2]=[CH2:3]
broken C1-O2, C3-H4; formed C1-H4
ΔE = +16.0 ± 1.1 kcal/mol, barrier 79.2 ± 2.3 kcal/mol

* * *

C[O:2][CH:1](CC1CC1)[O:3][CH3:4]>>C1CC1C[CH:1]=[O:3].C[O:2][CH3:4]
broken C1-O2, O3-C4; formed O2-C4
ΔE = +12.0 ± 0.4 kcal/mol, barrier 77.5 ± 0.4 kcal/mol

COC(OC)[CH2:1][CH:2]1C[CH2:3]1>>COC(OC)/[CH:1]=[CH:2]/C[CH3:3]
broken C1-H4, C2-C3; formed C3-H4
ΔE = -6.5 ± 0.4 kcal/mol, barrier 79.8 ± 0.4 kcal/mol

C1CC1C[CH:1]([O:2][CH3:3])[O:4][CH3:5]>>C1CC1C[CH:1]=[O:4].[CH4:5].[O:2]=[CH2:3]
broken C1-O2, C3-H6, O4-C5; formed C5-H6
ΔE = +15.7 ± 0.4 kcal/mol, barrier 89.7 ± 0.4 kcal/mol